Calculated start, saddle point and product (electronic energies, gas phase; from a machine-learned potential, ±2 kJ/mol)

ClCC1CC1.[C-]#N → N#CCC1CC1.[Cl-] (substitution at carbon)

Reactant (Å):
C -1.01 -0.20 -0.78
Cl -2.02 1.22 -1.27
C 0.13 0.17 0.13
C 0.90 1.44 -0.03
C 0.01 1.22 1.18
H -1.68 -0.91 -0.30
H -0.65 -0.66 -1.70
H 0.68 -0.73 0.38
H 0.56 2.15 -0.76
H 1.97 1.39 0.11
H 0.48 1.03 2.13
H -0.90 1.80 1.21
C 0.23 -3.17 -0.41
N 0.60 -4.28 -0.35

Transition state (Å), 62 kJ/mol above it:
C -0.83 -0.50 -0.70
Cl -1.97 1.37 -1.20
C 0.26 0.01 0.20
C 0.95 1.32 -0.01
C 0.06 1.11 1.19
H -1.73 -0.91 -0.29
H -0.65 -0.64 -1.75
H 0.91 -0.79 0.54
H 0.56 1.97 -0.78
H 2.02 1.35 0.14
H 0.52 0.99 2.16
H -0.89 1.62 1.17
C -0.15 -2.66 -0.60
N 0.23 -3.77 -0.53

Product (Å), at -151 kJ/mol:
C -0.59 -0.87 -0.59
Cl -2.23 1.92 -1.30
C 0.46 -0.22 0.30
C 0.98 1.16 -0.02
C 0.09 0.95 1.18
H -1.60 -0.69 -0.22
H -0.59 -0.43 -1.59
H 1.18 -0.91 0.72
H 0.50 1.67 -0.84
H 2.03 1.35 0.14
H 0.52 0.99 2.17
H -0.92 1.33 1.06
C -0.37 -2.31 -0.70
N -0.17 -3.45 -0.77

Bond lengths, start to saddle to product (Å; atoms in order): C1-Cl2 1.81, 2.24, 3.31; C1-C13 3.23, 2.26, 1.46


O=C1N=NC2CB12 → C=[B-]1C=[N+]=NC1=O (ring opening)

Reactant (Å):
O -0.62 2.02 1.88
C -0.50 1.25 0.98
N -1.73 0.79 0.20
N -1.41 0.09 -0.79
C 0.05 -0.12 -0.96
C 0.95 -0.96 0.20
B 0.68 0.50 0.24
H 0.33 -0.48 -1.93
H 1.71 -1.42 -0.40
H 0.50 -1.62 0.94

Transition state (Å), 9 kJ/mol above it:
O -0.73 1.70 1.98
C -0.61 1.14 0.93
N -1.81 1.02 0.00
N -1.51 0.33 -1.00
C -0.11 -0.07 -1.07
C 1.20 -0.90 0.38
B 0.57 0.40 0.15
H 0.15 -0.69 -1.91
H 1.84 -1.38 -0.35
H 0.97 -1.50 1.25

Product (Å), at -21 kJ/mol:
O -1.00 0.90 2.02
C -0.82 0.74 0.87
N -1.74 1.31 -0.24
N -1.53 0.62 -1.25
C -0.51 -0.31 -1.23
C 1.59 -0.57 0.56
B 0.33 -0.11 -0.00
H -0.55 -1.09 -1.97
H 2.48 -0.72 -0.03
H 1.72 -0.70 1.63

Changing bonds at start, saddle and product (Å; atoms numbered as listed): C5-C6 1.69, 2.13, 2.77